Calculated start, saddle point and product (electronic energies, gas phase; ±0.6 kcal/mol)

C=COC(=O)C(C)[SiH2]C → CC=O.C[SiH2]C(C)=C=O (loss of acetaldehyde)

Reactant (Å):
C 1.45 -2.35 1.95
C 1.75 -1.60 0.90
O 1.79 -0.23 1.01
C 1.25 0.58 0.04
O 1.54 1.74 0.06
C 0.25 -0.02 -0.90
C 0.17 0.79 -2.20
Si -1.44 -0.03 -0.03
C -1.87 1.68 0.55
H 1.17 -1.91 2.89
H 1.50 -3.43 1.87
H 2.05 -2.00 -0.05
H 0.49 -1.06 -1.12
H -0.56 0.35 -2.87
H -0.12 1.82 -2.00
H 1.13 0.82 -2.70
H -2.41 -0.52 -1.03
H -1.40 -0.98 1.10
H -1.12 2.05 1.25
H -1.93 2.38 -0.28
H -2.84 1.68 1.06

Transition state (Å), 53 kcal/mol above it:
C 1.13 -2.11 0.69
C 1.81 -1.01 1.23
O 1.26 0.07 1.53
C 1.00 1.03 -0.60
O 1.72 1.92 -0.54
C 0.10 0.03 -0.86
C -0.15 -0.24 -2.35
Si -1.41 0.32 0.27
C -1.29 1.89 1.26
H 0.10 -2.28 0.99
H 1.70 -2.97 0.38
H 2.91 -1.04 1.20
H 0.64 -1.04 -0.36
H -0.76 -1.14 -2.43
H -0.69 0.58 -2.83
H 0.78 -0.42 -2.88
H -2.52 0.40 -0.70
H -1.62 -0.87 1.10
H -0.45 1.84 1.94
H -1.19 2.76 0.61
H -2.21 2.02 1.84

Product (Å), at +9 kcal/mol:
C 1.17 -2.25 0.79
C 1.63 -0.96 1.38
O 0.99 -0.31 2.18
C 0.97 1.20 -0.93
O 1.93 1.80 -0.64
C -0.12 0.53 -1.20
C -0.22 -0.38 -2.41
Si -1.55 0.75 -0.03
C -1.18 2.04 1.25
H 0.14 -2.45 1.07
H 1.82 -3.05 1.14
H 2.63 -0.60 1.05
H 1.27 -2.21 -0.30
H -0.45 -1.40 -2.10
H -1.01 -0.05 -3.08
H 0.72 -0.41 -2.97
H -2.72 1.12 -0.86
H -1.85 -0.56 0.59
H -0.31 1.77 1.84
H -1.01 3.02 0.79
H -2.03 2.14 1.93

Bond lengths, start to saddle to product (Å; atoms in order): O3-C4 1.37, 2.35, 3.45; C6-H13 1.09, 1.30, 3.20; C1-H13 3.46, 1.57, 1.09